Computed reactions, easiest found (electronic energies, gas phase; from a machine-learned potential, ±2 kJ/mol)

{
 "reactant": "C/C=C(/CCS)NS",
 "reactions_kj_mol": [
  {
   "product": "CC/C(CC[S-])=[NH+]/S",
   "barrier": 143,
   "reaction_energy": 120,
   "type": "[1,5] hydrogen shift"
  },
  {
   "product": "CC/C(CCS)=[NH+]/[S-]",
   "barrier": 225,
   "reaction_energy": -17,
   "type": "[1,4] hydrogen shift"
  },
  {
   "product": "CC/C(CCS)=N/S",
   "barrier": 255,
   "reaction_energy": -29,
   "type": "[1,3] hydrogen shift"
  }
 ]
}